Calculated reaction path (gas phase, electronic energies; ±3 kJ/mol)

CC1(C)C=CCC(O)=N1 → CC1(C)C=CCC(=O)N1 ([1,3] hydrogen shift)

20
reactant, positions in Å
C 1.26 1.53 0.71
C 0.02 0.68 0.44
C -1.22 1.42 0.92
C 0.14 -0.63 1.18
C 0.13 -1.82 0.59
C 0.01 -1.96 -0.89
C -0.09 -0.62 -1.54
O -0.20 -0.72 -2.89
N -0.09 0.53 -1.01
H 1.35 1.74 1.78
H 1.19 2.47 0.17
H 2.16 1.01 0.39
H -1.15 1.64 1.98
H -1.32 2.36 0.37
H -2.12 0.83 0.74
H 0.23 -0.55 2.26
H 0.22 -2.72 1.18
H -0.86 -2.55 -1.17
H 0.87 -2.48 -1.32
H -0.26 0.19 -3.21

20
transition state, 141 kJ/mol above the reactant
C 1.26 1.54 0.61
C 0.01 0.68 0.37
C -1.24 1.44 0.82
C 0.13 -0.61 1.14
C 0.14 -1.83 0.60
C 0.02 -2.08 -0.87
C -0.09 -0.79 -1.60
O -0.20 -0.64 -2.87
N -0.09 0.39 -1.05
H 1.35 1.79 1.67
H 1.18 2.47 0.05
H 2.15 1.01 0.29
H -1.18 1.68 1.88
H -1.33 2.36 0.25
H -2.13 0.83 0.65
H 0.22 -0.50 2.22
H 0.22 -2.70 1.25
H -0.85 -2.69 -1.11
H 0.89 -2.62 -1.26
H -0.21 0.59 -2.36

20
product, -37 kJ/mol relative to the reactant
C 1.25 1.52 0.57
C 0.01 0.66 0.33
C -1.24 1.42 0.77
C 0.13 -0.61 1.12
C 0.14 -1.83 0.60
C 0.02 -2.08 -0.87
C -0.10 -0.84 -1.72
O -0.19 -0.92 -2.94
N -0.09 0.36 -1.09
H 1.35 1.77 1.63
H 1.17 2.45 0.01
H 2.15 1.00 0.25
H -1.18 1.67 1.83
H -1.33 2.35 0.21
H -2.13 0.81 0.60
H 0.22 -0.47 2.19
H 0.22 -2.69 1.24
H -0.85 -2.70 -1.09
H 0.88 -2.64 -1.24
H -0.17 1.14 -1.72

Changing bonds at start, saddle and product (Å; atoms numbered as listed): O8–H20 0.97, 1.33, 2.40; N9–H20 2.24, 1.33, 1.01


C=C=C(/C=N/N=C)OC → C=N/N=C/C#CC.C=O (loss of formaldehyde)

17
reactant, positions in Å
C -0.95 2.29 0.45
C -0.50 1.21 -0.12
C -0.06 0.09 -0.66
C 0.32 -1.09 0.11
N 0.33 -1.10 1.39
N 0.72 -2.36 1.88
C 0.76 -2.36 3.15
O 0.11 -0.12 -2.00
C -0.22 0.99 -2.82
H -2.01 2.43 0.64
H -0.29 3.08 0.77
H 0.60 -1.98 -0.46
H 0.52 -1.47 3.73
H 1.04 -3.28 3.64
H -0.03 0.69 -3.84
H -1.27 1.25 -2.70
H 0.39 1.86 -2.56

17
transition state, 216 kJ/mol above the reactant
C -0.54 2.61 -0.50
C -0.21 1.47 0.23
C 0.01 0.26 -0.05
C 0.34 -1.06 0.42
N 0.36 -1.32 1.67
N 0.71 -2.67 1.88
C 0.63 -2.97 3.12
O -0.11 -0.00 -1.79
C -0.45 0.99 -2.55
H -1.55 3.00 -0.38
H 0.21 3.38 -0.59
H 0.56 -1.82 -0.33
H 0.33 -2.24 3.87
H 0.87 -3.99 3.41
H 0.33 1.41 -3.19
H -1.47 1.00 -2.94
H -0.57 2.08 -1.70

17
product, 25 kJ/mol relative to the reactant
C -0.63 3.03 -0.56
C -0.33 1.66 -0.16
C -0.08 0.54 0.21
C 0.22 -0.81 0.58
N 0.27 -1.14 1.81
N 0.57 -2.51 1.94
C 0.60 -2.86 3.16
O 0.17 -1.23 -2.74
C -0.17 -0.09 -2.89
H -1.55 3.37 -0.08
H 0.17 3.70 -0.25
H 0.39 -1.53 -0.21
H 0.41 -2.15 3.96
H 0.83 -3.89 3.38
H 0.56 0.71 -3.08
H -1.22 0.22 -2.84
H -0.75 3.11 -1.63

Changing bonds at start, saddle and product (Å; atoms numbered as listed): C3–O8 1.37, 1.77, 3.45; C9–H17 1.09, 1.38, 3.48; C1–H17 3.33, 1.31, 1.09